Lowest calculated barriers found (gas phase, no zero-point energy; reactants and products apart; closed-shell steps only)

# NSC1=CP1Cl.OC/C(O)=C\Cl

| product | barrier (kcal/mol) | reaction energy (kcal/mol) | kind |
|---|---|---|---|
| NS[C@]1([C@H](Cl)C(=O)CO)CP1Cl | 22 ± 1 | -39 ± 1 | addition |
| NS[C@]1([C@@H](Cl)C(=O)CO)CP1Cl | 23 ± 1 | -40 ± 1 | addition |
| NS[C@H]1[C@H](OC/C(O)=C\Cl)P1Cl | 50 ± 1 | -17 ± 1 | addition |


# FC1C=CON1

| product | barrier (kcal/mol) | reaction energy (kcal/mol) | kind |
|---|---|---|---|
| F.c1cnoc1 | 28 ± 1 | -15 ± 1 | loss of hydrogen fluoride |
| O=C[C@H]1N[C@H]1F | 35 ± 2 | -15 ± 1 | [1,3] shift of a group |
| O=C[C@H]1N[C@@H]1F | 38 ± 2 | -18 ± 1 | [1,3] shift of a group |
| FC1C=CNO1 | 43 ± 1 | -1 ± 1 | [1,3] shift of a group |


# O=CC1(Cl)CCCCC1

| product | barrier (kcal/mol) | reaction energy (kcal/mol) | kind |
|---|---|---|---|
| Cl.O=CC1=CCCCC1 | 54 ± 1 | 14 ± 1 | loss of hydrogen chloride |
| Cl.O=C=C1CCCCC1 | 68 ± 1 | 20 ± 1 | loss of hydrogen chloride |
| C=CCCC/C(Cl)=C\O | 68 ± 1 | 33 ± 1 |  |
| C=O.ClC1=CCCCC1 | 76 ± 1 | 31 ± 1 | loss of formaldehyde |
| ClC1CCCCC1.[C-]#[O+] | 81 ± 1 | 0 ± 1 | loss of carbon monoxide |
| O[C@H]1[C@@H]2CC[C@@]1(Cl)CC2 | 86 ± 1 | -1 ± 1 |  |


# C/C=C1/OS1.Clc1coc(Cl)n1

| product | barrier (kcal/mol) | reaction energy (kcal/mol) | kind |
|---|---|---|---|
| C[C@H]1[C@]2(OS2)[C@H]2O[C@]1(Cl)N=C2Cl | 22 ± 1 | -29 ± 1 | [4+2] cycloaddition |
| C[C@H]1[C@@H]2O[C@@](Cl)(N=C2Cl)[C@]12OS2 | 23 ± 1 | -28 ± 1 | [4+2] cycloaddition |


# CSC[C@](F)(S)[C@@H](C)N(F)F

| product | barrier (kcal/mol) | reaction energy (kcal/mol) | kind |
|---|---|---|---|
| CSCC(=S)C(C)N(F)F.F | 47 ± 1 | 7 ± 1 | loss of hydrogen fluoride |
| CSCC(F)(S)/C(C)=N/F.F | 53 ± 1 | -38 ± 1 | loss of hydrogen fluoride |
| CSCC(F)(S)/C(C)=N\F.F | 57 ± 1 | -37 ± 1 | loss of hydrogen fluoride |
| CCN(F)F.CSCC(F)=S | 85 ± 1 | 14 ± 1 |  |


# CCOCN(C#N)CC

| product | barrier (kcal/mol) | reaction energy (kcal/mol) | kind |
|---|---|---|---|
| C=C.CCOCN=C=N | 61 ± 1 | 27 ± 1 | loss of ethylene |
| C=O.CCN(C#N)CC | 75 ± 1 | 14 ± 1 | loss of formaldehyde |
| CC=O.CCN(C)C#N | 76 ± 1 | 7 ± 1 | loss of acetaldehyde |
| CC.CCN(C#N)C=O | 86 ± 1 | -8 ± 1 | loss of ethane |
| CCN1COC(C)C1=N | 89 ± 1 | -15 ± 1 |  |